Calculated relative energies of isomers, kcal/mol (gas phase, no zero-point energy; best shapes found; ±0.6 kcal/mol)

CC1C(=N)C(=C=O)CSN1C  0.0
CCN(C)SCC(=C=O)C#N  6.2
CC1C(N)=C2CSN1CC2=O  22.7

---

C/C=C(/C)C(O)C(=O)Cl  0.0
CC[C@]1(C)O[C@@H]1C(=O)Cl  8.7
CC[C@]1(C)O[C@H]1C(=O)Cl  9.0
C/C=C(C)\C(O)=C(/O)Cl  14.8
C/C=C(/C)[C@H]1O[C@]1(O)Cl  25.0